Isomers by computed energy, kcal/mol (gas phase, no zero-point energy; best shapes found; from a machine-learned potential, ±0.5 kcal/mol)

| isomer | energy |
|---|---|
| C/C(=C/N)C(=N)F | 0.0 |
| C/C(C=N)=C(/N)F | 7.5 |
| CC(C=N)C(=N)F | 10.2 |